Isomers, calculated energies in kcal/mol (gas phase, electronic energies; best shapes found; from a machine-learned potential)

C/C=C\C(C)OC(=O)O  0.0
C[C@H](O)[C@@H]1C(=O)O[C@H]1C  7.8 ± 0.4
C[C@H](O)C(=C=O)[C@H](C)O  26.4 ± 0.4
C[C@H](O)C1=C(O)O[C@H]1C  40.1 ± 0.4

---

O=c1snc2n1[S+]1[C-]([SiH3])C1C2  0.0
O=C1N=C(C/C=C(\[SiH3])[S-])N=[S+]1  6.1 ± 2.1
O=C1N=C(C/C=C(\[SiH2-])S)N=[S+]1  15.1 ± 2.1

---

C=C1NCCCS1  0.0
C=NC(=S)CCC  8.2 ± 0.5
CCSC1=NCC1  14.0 ± 0.5
C=NC(=C)SCC  16.5 ± 0.5
C=C([N-]C)/[S+]=C/C  65.0 ± 2.1

---

C=CC(=N)C=C(C)C  0.0
C=C(C)/C=C1\CCN1  12.3 ± 0.6
CC(C)=CC1=CCN1  16.8 ± 0.6
CC1(C)C=C2NCC21  51.7 ± 0.6
C=C(C)[CH-]C1=CC[NH2+]1  61.8 ± 0.6
CC(C)=[C-]C1=CC[NH2+]1  79.9 ± 0.6

---

C=CC(=O)N=N  0.0
[O-]C1=CC[NH+]=N1  11.9 ± 2.0
C=C=C(O)N=N  20.2 ± 0.4
N=NC1=CCO1  28.8 ± 0.4

---

C=C1CCC(S)/C1=C/C  0.0
CC#CC1CCCSC1  8.6 ± 0.6
CC#CC1(C)CCCS1  10.2 ± 0.6
CC1=C=C(C)SCCC1  17.6 ± 0.6
C=C(C#CC)CCCS  26.0 ± 0.6

---

N[C@H]1CCC(=O)[C@H]1SCF  0.0
NC1=C(SCF)C(O)CC1  3.2 ± 0.7
C=C(N)C(SCF)C(C)=O  10.8 ± 0.7
C=C(N)C(SCF)C(=C)O  20.3 ± 0.7
C[C@]1(O)CC(=N)[C@H]1SCF  23.1 ± 0.7
C[C@]1(O)CC(=N)[C@@H]1SCF  23.8 ± 0.7
C=C([NH3+])[C-](SCF)C(=C)O  63.4 ± 0.7

---

C=NC1=C(Cl)C=CC1  0.0
C=NC1=C(Cl)CC=C1  0.2 ± 0.6
C=NC1=CCC=C1Cl  1.5 ± 0.6
ClC1=CCC2CN=C12  22.5 ± 0.6

---

O=C(S)NCC(O)=S  0.0
O=C1NCC1(O)SS  18.0 ± 0.6
OC1=NCC1(O)SS  33.0 ± 0.6
O[C@]12CN[C@@]1(O)SS2  37.0 ± 0.6
C=[NH+]/C([O-])=C(\O)SS  50.0 ± 0.6

---

CC1=CCCC=C1CCl  0.0
CC1=C(CCl)CCC=C1  0.2 ± 0.6
CC1=C(CCl)C=CCC1  0.3 ± 0.6
CC1=C(CCl)C[C@H]2C[C@@H]12  10.2 ± 0.6
CC1=C(CCl)[C@H]2C[C@H]2C1  10.7 ± 0.6
C[C@]12C=CC[C@H]1[C@@H]2CCl  12.6 ± 0.6